Lowest calculated barriers found (gas phase, no zero-point energy; products apart, ions in contact; from a machine-learned potential, ±2 kJ/mol)

Reactant: C/C(O)=C(\N)Cl
Product: CC(O)=C=[NH2+].[Cl-]
Barrier: 149 kJ/mol
Reaction energy: 138 kJ/mol

Reactant: C/C(O)=C(\N)Cl
Product: C=C(O)C(=N)Cl.[H][H]
Barrier: 287 kJ/mol
Reaction energy: 117 kJ/mol

Reactant: C/C(O)=C(\N)Cl
Product: CC(O)C(=N)Cl
Barrier: 381 kJ/mol
Reaction energy: -13 kJ/mol

---

Reactant: CC(=O)C1=C2OCCN2O1
Product: CC(=O)C(=O)C1=NCCO1
Barrier: 44 kJ/mol
Reaction energy: -311 kJ/mol

---

Reactant: C=CN1CC(N)=C1Br
Product: C=C/N=C(\Br)C(=C)N
Barrier: 112 kJ/mol
Reaction energy: -109 kJ/mol

Reactant: C=CN1CC(N)=C1Br
Product: C=C/N=C(/Br)C(=C)N
Barrier: 166 kJ/mol
Reaction energy: -77 kJ/mol

Reactant: C=CN1CC(N)=C1Br
Product: C=C[N+](=C)[C-](Br)C=N
Barrier: 397 kJ/mol
Reaction energy: 70 kJ/mol